Loss of methylamine, calculated barrier and reaction energy (gas phase, no zero-point energy; products apart; closed-shell steps only; machine-learned potential)

barrier, reaction energy in kcal/mol
C=CC(C)(/C=C(/N)N=O)NC → C=C/C(C)=C/C(=N)N=O.CN: 57 ± 2, +12 ± 1
C#COCCC(C)NC → C#COC/C=C/C.CN: 63 ± 1, +19 ± 1
C#COCCC(C)NC → C#COCCC=C.CN: 68 ± 1, +20 ± 1
NCC1CCCCC1 → C1=CCCCC1.CN: 87 ± 2, +25 ± 1
CNCB(C)N → CB1CN1.CN: 89 ± 1, +52 ± 1
NC[C@H]1CC[C@H](O)CC1 → CN.OC1CC=CCC1: 91 ± 2, +25 ± 1
N#CC(=O)C(O)(CN)CF → CN.N#CC(=O)C(=O)CF: 95 ± 1, +25 ± 1
C=CNC(CC)CN → C=C/N=C/CC.CN: 104 ± 1, +20 ± 1